Computed reactions, easiest found (electronic energies, gas phase; from a machine-learned potential)

Reactant: SCC1=CS1
Product: [S-]C1=C[SH+]C1
Barrier: 22.4 ± 0.4 kcal/mol
Reaction energy: 3.1 ± 0.4 kcal/mol

Reactant: SCC1=CS1
Product: S/C=C1/CS1
Barrier: 28.0 ± 2.0 kcal/mol
Reaction energy: -24.2 ± 0.4 kcal/mol

Reactant: SCC1=CS1
Product: S=C1CSC1
Barrier: 28.4 ± 2.0 kcal/mol
Reaction energy: -33.5 ± 0.4 kcal/mol

Reactant: SCC1=CS1
Product: SC=C=CS
Barrier: 39.6 ± 0.4 kcal/mol
Reaction energy: -15.8 ± 0.4 kcal/mol

Reactant: SCC1=CS1
Product: S=C=CCS
Barrier: 40.8 ± 2.0 kcal/mol
Reaction energy: -27.6 ± 0.4 kcal/mol